Addition, calculated reaction energy (gas phase, electronic energies; relative to separate molecules; closed-shell steps only; from a machine-learned potential, ±0.8 kcal/mol)

reaction energy in kcal/mol
NC=C=C=C=O.O/N=C1\CNN1>>NC=C=CC(=O)C1(N=O)CNN1  -19.0
CC(O)C(=O)S.FC#CCCBr>>CC(O)C(=S)O/C(F)=C/CCBr  -41.8
C=C(S)C1=NC1.O=N[C@]12C[C@H]1O2>>O=N[C@@]12O[C@@H]1[C@H]2C/C(S)=C1/CN1  -19.9
C/C(=C\S)CS.C=C(S)CO>>CC(CS)(CS)CC(=S)CO  -22.8
C=Cc1ccco1.[CH2-][S+](C)C>>C=CC1(C[S+]([CH2-])C)C=CCO1  2.7
C#CCC1=CC1.CC1=NC1(N)O>>C#CCC1=C[C@H]1N1[C@@H](C)[C@]1(N)O  -24.5
C#CCNCN.CC(N)C(O)=S>>C=C(CNCN)SC(=O)C(C)N  -39.2
CPC(C)=C=N.O=C1CC1CF>>CPC(C)C(=N)OC1=C(CF)C1  -6.3
C=C1CC12NO2.CC1=CC=NC1>>CC1=CN=C[C@H]1[C@]1(C)C[C@]12NO2  -36.7
CC1(Br)C=C1.FC1=C[C]OC1>>C[C@]1(Br)C[C@@H]1[C@H]1O[C]C=C1F  -47.5
N#CCN1OS1.O=C1SN2C(=O)CN12>>O=C1SN2N1CC2(O)N=C=CN1OS1  22.8
CCN.Cl/C=C/C1CC1>>CCNC(Cl)CC1CC1  -26.8
C=C1CC12NO2.CC1=CC=NC1>>C=C1CN=C[C@H]1[C@@]1(C)C[C@@]12NO2  -31.1
CNC#CC=S.NC=O>>CN(C#CC=S)C(N)O  -0.9
C#CC1COC1.O=C(S)C(O)F>>O=C(S)C(F)O/C=C/C1COC1  -26.1
C=C(P)/C=C/S.S=C1[BH2-][SH+]CC1>>P/C(=C/CS)CC1CC(=S)[BH2-][SH+]1  -22.5
CC(=S)C1=CN1.N#C/C=N/O>>C/C([S-])=C1/C[NH+]1/C(C#N)=N\O  -14.9
CC1=CC(Br)O1.CC1=NC1(C)C>>C=C1N([C@]2(C)C[C@H](Br)O2)C1(C)C  -25.1
C=C=C/C=C/C.SC1NC=CO1>>C#C[C@H](/C=C/C)[C@H]1CO[C@H](S)N1  -19.7
C/C=C\C=N\O.C=C1O[C@H]2S[C@@H]12>>C/C=C\[C@H](CC1=C2S[C@@H]2O1)NO  36.9
CC/N=C/BN.CP(O)CO>>CC/[NH+]=C/[BH-](N)OP(C)CO  -11.8
C=C(Cl)SCS.N#CC1CSC1>>C=C(Cl)SCSC(=N)C1CSC1  -11.0
C/C(S)=N\C#N.OC(S)=C=S>>CC(S)(N=C=N)C(=S)C(=O)S  -31.6
C#CCC1=CC1.CC1=NC1(N)O>>C#CC[C@H]1C[C@@H]1N1C(=C)[C@@]1(N)O  -36.4
C=C(Cl)SCS.N#CC1CSC1>>C=C(Cl)SCSN[C]C1CSC1  42.5